Computed reactant, transition state and product (gas phase, electronic energies; from a machine-learned potential, ±2 kJ/mol)

N[C@@H]1CC[C@H](F)C1=O → O[C@@]12N[C@@H]1CC[C@@H]2F

Start (Å)
O 0.42 1.18 -2.07
C -0.01 0.66 -1.08
C -0.99 -0.51 -1.05
C -0.67 -1.21 0.26
C -0.39 -0.03 1.20
C 0.42 0.97 0.36
F -0.88 -1.31 -2.15
N 1.85 0.77 0.54
H -2.01 -0.11 -1.02
H -1.46 -1.86 0.61
H 0.23 -1.82 0.11
H 0.16 -0.32 2.10
H -1.33 0.42 1.51
H 0.19 2.00 0.60
H 2.10 -0.20 0.36
H 2.35 1.31 -0.16

Saddle point (Å), 243 kJ/mol above the start
O 0.56 1.46 -1.88
C 0.16 0.66 -0.91
C -0.65 -0.59 -1.01
C -0.67 -1.17 0.41
C -0.47 0.04 1.35
C 0.26 1.07 0.52
F -0.12 -1.50 -1.90
N 1.51 0.56 -0.09
H -1.65 -0.33 -1.37
H -1.58 -1.72 0.63
H 0.17 -1.86 0.48
H 0.06 -0.23 2.27
H -1.44 0.46 1.64
H 0.28 2.10 0.82
H 1.92 -0.30 0.26
H 1.64 1.29 -1.09

Product (Å), 63 kJ/mol from the start
O 0.40 1.47 -1.87
C 0.36 0.61 -0.79
C -0.51 -0.60 -0.95
C -0.67 -1.17 0.46
C -0.52 0.03 1.41
C 0.34 1.00 0.64
F 0.06 -1.54 -1.79
N 1.56 0.47 -0.01
H -1.46 -0.31 -1.40
H -1.62 -1.69 0.59
H 0.12 -1.90 0.61
H -0.09 -0.26 2.37
H -1.48 0.49 1.61
H 0.42 2.04 0.94
H 1.76 -0.49 0.24
H 1.30 1.81 -1.91

Changing bonds at start, saddle and product (Å; atoms numbered as listed): N8–H16 1.01, 1.25, 2.34; O1–H16 2.72, 1.35, 0.96; C2–N8 2.47, 1.58, 1.44